Loss of nitrogen: 12 computed examples (gas phase, electronic energies; closed-shell steps only)

(barrier; kcal/mol)
N=N/C(C#CPCS)=C/Br | N#N.SCPC=C=C=CBr | 15.7 ± 0.7
[N-]=[N+]=NC(=O)[C@@H]1C[C@@H](CN)CO1 | N#N.NC[C@H]1CO[C@H](N=C=O)C1 | 26.6 ± 0.9
[N-]=[N+]=NC(=O)[C@@H]1C[C@@H](C(=O)O)CO1 | N#N.O=C=N[C@@H]1C[C@@H](C(=O)O)CO1 | 27.5 ± 0.9
CS(=O)(=O)[C@@H]1CO[C@H](C(=O)N=[N+]=[N-])C1 | CS(=O)(=O)[C@@H]1CO[C@H](N=C=O)C1.N#N | 30.1 ± 1.0
[N-]=[N+]=N[C@@H]1C[C@H](S)CO1 | N#N.SC1CN=COC1 | 35.2 ± 0.6
[N-]=[N+]=N[C@@H]1C[C@@H](S)CO1 | N#N.SC1CN=COC1 | 35.4 ± 0.6
CC(C)[C@@H]1CO[C@H](N=[N+]=[N-])C1 | CC(C)C1CN=COC1.N#N | 35.6 ± 0.8
[N-]=[N+]=N[C@@H]1C[C@@H](Cl)CO1 | ClC1CN=COC1.N#N | 35.6 ± 0.6
[N-]=[N+]=NC1CCCO1 | C1=NCCCO1.N#N | 36.1 ± 0.6
CCC(NN=N)C(=S)CN | CCC(N)C(=S)CN.N#N | 36.9 ± 0.7
C=C[C@@H]1CO[C@@H](N=[N+]=[N-])C1 | C=CC1CN=COC1.N#N | 37.8 ± 0.7
[N-]=[N+]=C[C@@H]1C[C@@H]([N+](=O)[O-])CO1 | N#N.O=C[C@@H]1C[C@@H](N=O)CO1 | 132.6 ± 2.2